Easiest reactions found, calculated (gas phase, electronic energies; products apart; machine-learned potential, ±3 kJ/mol)

Start: C#CC(C)(F)/N=C(C)\C=C\F
1. C#CC(=C)/N=C(C)\C=C\F.F; barrier 181 kJ/mol   ΔE 48 kJ/mol  (loss of hydrogen fluoride)
Start: C=CC(C)(Br)/C=C(\C)C=O
1. Br.C=C/C(C)=C/C(=C)C=O; barrier 153 kJ/mol   ΔE 62 kJ/mol  (loss of hydrogen bromide)
2. CC1=C[C@](C)(C=O)C[C@H]1Br; barrier 232 kJ/mol   ΔE -85 kJ/mol
3. CC(=C=O)[C@H]1[C@H](C)[C@]1(C)Br; barrier 292 kJ/mol   ΔE 28 kJ/mol
4. C[C@H]1CC(C=O)=C[C@@]1(C)Br; barrier 359 kJ/mol   ΔE -95 kJ/mol
Start: C=C(F)C1=[NH+]N1[BH-](CF)CS
1. C=C(F)C(=N)NB(CF)CS; barrier 26 kJ/mol   ΔE -427 kJ/mol